Calculated reactions, lowest barriers found (gas phase, electronic energies; products apart; closed-shell steps only; ±3 kJ/mol)

Reactions of C[C@@H](N)[C@@H]1N[C@H]1Br
- Br.C[C@@H](N)[C@H]1C=N1: barrier 184 kJ/mol   reaction energy 115 kJ/mol
- C[C@@H](N)[C@@H](Br)C=N: barrier 201 kJ/mol   reaction energy -70 kJ/mol
- C/C(N)=C\C(N)Br: barrier 290 kJ/mol   reaction energy -88 kJ/mol
- C[C@@H]([NH3+])[C-]1N[C@H]1Br: barrier 311 kJ/mol   reaction energy 257 kJ/mol

Reactions of CCC1(C)C(=O)CCN1O
- CC/C(C)=N/CCC(=O)O: barrier 238 kJ/mol   reaction energy -167 kJ/mol
- CCC1(C)N=CCC1=O.O: barrier 247 kJ/mol   reaction energy -106 kJ/mol
- CCC1(O)C(=O)CCN1C: barrier 332 kJ/mol   reaction energy -110 kJ/mol
- CCN1CCC(=O)C1(C)O: barrier 333 kJ/mol   reaction energy -124 kJ/mol
- CCC1(C)C(O)=CCN1O: barrier 333 kJ/mol   reaction energy 58 kJ/mol
- CCC(C)C(=O)CCN=O: barrier 431 kJ/mol   reaction energy 79 kJ/mol
- CCC(=O)C(C)(CC)N=O: barrier 437 kJ/mol   reaction energy 72 kJ/mol

Reactions of CC(Br)=C=C1C=CCC1
- Br.CC#CC1=CCC=C1: barrier 144 kJ/mol   reaction energy 65 kJ/mol
- C/C(Br)=C\C1=CC=CC1: barrier 303 kJ/mol   reaction energy -59 kJ/mol
- C=C(Br)C1=C2CCCC21: barrier 324 kJ/mol   reaction energy 147 kJ/mol

Reactions of CC1=NC(C)(C)CC=N1
- CC1=NC=CC(C)(C)N1: barrier 206 kJ/mol   reaction energy -14 kJ/mol
- CC1=NC(C)=NC(C)C1: barrier 235 kJ/mol   reaction energy -16 kJ/mol
- CC1=NCC2N1C2(C)C: barrier 266 kJ/mol   reaction energy 64 kJ/mol
- CC1=NCCC2(C)CN12: barrier 288 kJ/mol   reaction energy 68 kJ/mol
- C=C1[N-]C(C)(C)CC=[NH+]1: barrier 299 kJ/mol   reaction energy 192 kJ/mol